[R]CN=C=S with nitrone ([3+2] cycloaddition): computed barriers for 8 substituents R (electronic energies, gas phase; relative to separate molecules; lowest routes found; from a machine-learned potential, ±3 kJ/mol)

R = formyl: C=[N+](C)[O-].O=CCN=C=S → CN1CS/C(=N/CC=O)O1

barrier, reaction energy (kJ/mol)
carbamoyl: 32, -89
cyclopropyl: 49, -69
trifluoromethyl: 31, -89
formyl: 40, -86
acetyl: 34, -84
tert-butyl: 49, -70
carboxymethyl: 42, -84
bromo: 35, -85